Calculated reactions, lowest barriers found (gas phase, electronic energies; relative to the pair in contact; products in contact; machine-learned potential, ±0.6 kcal/mol)

reaction, barrier, reaction energy (kcal/mol)
CC#[O+].NC/C=C/CCl -> CC(=O)Cl.[CH2+]/C=C/CN | 4.3 | 0.6